Lowest calculated barriers found (electronic energies, gas phase; reactants and products apart; closed-shell steps only)

reactant: C=CC/C=N/O
product: C=CCC#N.O
reaction energy: -134 ± 2 kJ/mol
barrier: 256 ± 2 kJ/mol

reactant: C=CC/C=N/O
product: C[C@H]1C[C@H]1N=O
reaction energy: +73 ± 2 kJ/mol
barrier: 267 ± 2 kJ/mol

reactant: C=CC/C=N/O
product: C=C/C=C/NO
reaction energy: +34 ± 2 kJ/mol
barrier: 268 ± 2 kJ/mol

reactant: C=CC/C=N/O
product: C[C@H]1C[C@@H]1N=O
reaction energy: +68 ± 2 kJ/mol
barrier: 279 ± 2 kJ/mol

reactant: C=CC/C=N/O
product: C=CCC#[N+][O-].[H][H]
reaction energy: +177 ± 2 kJ/mol
barrier: 295 ± 2 kJ/mol

reactant: C=CC/C=N/O
product: CC1C/C1=N\O
reaction energy: +74 ± 2 kJ/mol
barrier: 317 ± 2 kJ/mol

reactant: C=CC/C=N/O
product: C#C.C=CNO
reaction energy: +215 ± 2 kJ/mol
barrier: 319 ± 2 kJ/mol

* * *

reactant: CNC(F)N=O.CSCC(C)=O
product: CN/C(F)=N/OC(C)(O)CSC
reaction energy: -133 ± 4 kJ/mol
barrier: 124 ± 4 kJ/mol

reactant: CNC(F)N=O.CSCC(C)=O
product: CN/C(F)=N\OC(C)(O)CSC
reaction energy: -121 ± 4 kJ/mol
barrier: 167 ± 4 kJ/mol

* * *

reactant: NNCOC#CC(N)=O
product: C=NN.NC(=O)C=C=O
reaction energy: -96 ± 3 kJ/mol
barrier: 62 ± 3 kJ/mol

reactant: NNCOC#CC(N)=O
product: N=C(O)C#COCNN
reaction energy: +66 ± 3 kJ/mol
barrier: 209 ± 3 kJ/mol